Calculated reaction energies (gas phase, no zero-point energy; products in contact)

product, reaction energy (kcal/mol)

C/C=C/C(=N\C)OC
C=N/C(=C\CC)OC	9.7 ± 0.6
[CH2-]/[NH+]=C(\C=C\C)OC	41.9 ± 0.6
C=C/C=C(/NC)OC	11.0 ± 0.6

---

[O-]C(O)C1CCC1
C1CCC1.O=C[O-]	-22.1 ± 0.3
O=CO.[CH-]1CCC1	43.6 ± 0.3
OC(O)[C-]1CCC1	32.7 ± 0.3